Easiest reactions found, calculated (electronic energies, gas phase; products apart, ions in contact; closed-shell steps only; ±2 kJ/mol)

reaction, barrier, reaction energy (kJ/mol)
CN(CBr)CCCl -> C=CN(C)CBr.Cl | 293 | 60
CN(CBr)CCCl -> C=[N+](C)CCBr.[Cl-] | 296 | 113
CN(CBr)CCCl -> Br.ClCCN1CC1 | 316 | 131
CN(CBr)CCCl -> C=NC.ClCCBr | 318 | 88
CN(CBr)CCCl -> CN(Br)CCCCl | 366 | 86